[R]COC(=O)OC with methoxymethyl cation (substitution at carbon): computed barriers against R (gas phase, electronic energies; relative to the pair in contact; closed-shell steps only; lowest routes found; from a machine-learned potential, ±0.7 kcal/mol)

R = aminomethyl: C=[O+]C.COC(=O)OCCN → C=O.COC(=O)[O+](C)CCN

barrier, kcal/mol
C=[O+]C.COC(=O)OCCO → C=O.COC(=O)[O+](C)CCO: 17
C=C(C)COC(=O)OC.C=[O+]C → C=C(C)C[O+](C)C(=O)OC.C=O: 44
C=[O+]C.COC(=O)OC[Si](C)(C)C → C=O.COC(=O)[O+](C)C[Si](C)(C)C: 52
C=[O+]C.COC(=O)OCCN → C=O.COC(=O)[O+](C)CCN: 54
C=[O+]C.COC(=O)OC[SiH3] → C=O.COC(=O)[O+](C)C[SiH3]: 55
C=[O+]C.COCOC(=O)OC → C=O.COC[O+](C)C(=O)OC: 57
C=[O+]C.COC(=O)OCCl → C=O.COC(=O)[O+](C)CCl: 58
C=[O+]C.CC#CCOC(=O)OC → C=O.CC#CC[O+](C)C(=O)OC: 58
C=[O+]C.COC(=O)OCF → C=O.COC(=O)[O+](C)CF: 58